Ring opening, calculated (gas phase, no zero-point energy; closed-shell steps only; from a machine-learned potential)

reaction energy in kJ/mol
O[C@H]1N[C@H]1Oc1ccccc1 | O/C=[NH+]\[CH-]Oc1ccccc1 | 117 ± 3
Br[C@H]1N[C@@H]1C1CC1 | Br[CH-]/[NH+]=C/C1CC1 | 97 ± 2
N#C[C@H]1N[C@H]1O | N#C[CH-]/[NH+]=C\O | 45 ± 2
FC1CNC=C1C=S | C=[NH+][CH-]/C(C=S)=C/F | 202 ± 2
C=C1NC(C)N1C | C=C([N-]C)/[NH+]=C/C | 98 ± 2
CC#C[C@H]1N[C@H]1S(C)(=O)=O | CC#C/C=[NH+]\C=S(C)(=O)[O-] | 22 ± 3
C=CC[C@H]1N[C@@H]1c1ccco1 | C=CC[CH-]/[NH+]=C/c1ccco1 | 60 ± 3
[O-]c1nnc[nH+]n1 | C#[N+]/N=C(/[O-])N=N | 128 ± 2
N#CC[C@H]1N[C@@H]1c1ccc(F)cc1 | N#CC/C=[NH+]\[CH-]c1ccc(F)cc1 | 73 ± 4
CC#C[C@H]1N[C@@H]1C(N)=O | CC#C/C=[NH+]/C=C(/N)[O-] | 24 ± 3